Calculated reaction energies (gas phase, no zero-point energy; reactants and products apart; closed-shell steps only; machine-learned potential)

From C=C(CC)C(C=O)CC

| product | reaction energy (kcal/mol) | kind |
|---|---|---|
| C/C=C1\C[C@H](O)[C@@H]1CC | +13.2 ± 0.4 |  |
| C=C.CC/C(C)=C\C=O | +22.6 ± 0.4 | loss of ethylene |
| C#CCC.CC/C=C\O | +44.8 ± 0.4 |  |
| CC/C(C)=C(/C=O)CC | -4.4 ± 0.4 | [1,3] hydrogen shift |


From CNC#CF.[O-]c1n[s+]oc1O

| product | reaction energy (kcal/mol) | kind |
|---|---|---|
| O=C(O)/C(O)=[N+](\[S-])CNC#CF | -21.9 ± 0.8 |  |


From C[C@H]([SiH3])[C@](C)(Br)C(=C=S)C#N

| product | reaction energy (kcal/mol) | kind |
|---|---|---|
| C/C([SiH3])=C(/C)Br.N#CC#CS | +35.9 ± 0.8 |  |
| C[C@@H]1[SiH2]N=CC(=C=S)[C@@]1(C)Br | -23.4 ± 0.8 |  |
| C[C@@H]1[SiH2]C(=S)C(=C=N)[C@@]1(C)Br | -8.0 ± 0.8 |  |